Addition: 4 computed examples (gas phase, no zero-point energy; relative to the pair in contact; from a machine-learned potential, ±0.03 eV)

barrier, reaction energy in eV
C=[N+]([O-])[O-].O=Cc1ccco1>>O=[N+]([O-])CC1C=CO/C1=C\[O-]  0.72  0.37
C=[N+]([O-])[O-].CC(=O)NC#N>>CC(=O)NC#[N+]CN([O-])[O-]  2.22  1.42
C=[N+]([O-])[O-].CC(=O)NC#N>>CC([O-])(C[N+](=O)[O-])NC#N  1.19  0.69
CN(C)/C=C(\[O-])F.O>>CN(C)CC([O-])(O)F  0.97  -0.30